Loss of hydrogen chloride, calculated reaction energy and barrier (gas phase, electronic energies; products apart; closed-shell steps only)

reaction energy, barrier in kcal/mol
NCCCCCl | CCCC=N.Cl | 11.6 ± 0.4 | 72.2 ± 0.4
CC[C@H](Cl)[C@@H]1CO1 | C/C=C/C1CO1.Cl | 17.3 ± 0.5 | 56.5 ± 0.5
C#CC(Cl)CCOC(F)(F)F | C#C/C=C/COC(F)(F)F.Cl | 15.4 ± 0.8 | 58.5 ± 0.8
CC(=O)C(Cl)CCS(C)=O | CC(=O)/C=C/CS(C)=O.Cl | 16.9 ± 0.7 | 63.1 ± 0.7
N#CCCC(Cl)Cl | Cl.N#C[C@H]1C[C@H]1Cl | 26.4 ± 0.5 | 77.7 ± 0.5
CSCCC(Cl)Cc1ccccc1 | CSC/C=C/Cc1ccccc1.Cl | 20.3 ± 0.9 | 55.5 ± 0.9
FCC(Cl)CCOC(F)(F)F | Cl.F/C=C/CCOC(F)(F)F | 19.9 ± 0.8 | 65.1 ± 0.8
S=CC1=C(Cl)C(Cl)CO1 | Cl.S=Cc1occc1Cl | -1.8 ± 0.6 | 40.3 ± 0.7
FC(F)(F)CCCCl | C=CCC(F)(F)F.Cl | 19.6 ± 0.6 | 62.4 ± 0.6
N#CCC(Cl)CCCl | C=CC(Cl)CC#N.Cl | 20.9 ± 0.6 | 65.0 ± 0.6
CC(C)(C)CCC(Cl)CC#N | CC(C)(C)CC/C=C/C#N.Cl | 17.9 ± 0.8 | 58.4 ± 0.8
CC(C)CCC(Cl)C1CC1 | CC(C)C/C=C/C1CC1.Cl | 19.9 ± 0.7 | 50.8 ± 0.7
NCCC[C@H](Cl)[C@H]1CO1 | Cl.NCC/C=C/C1CO1 | 20.1 ± 0.6 | 58.8 ± 0.6
CCC(S)Cl | CCC=S.Cl | 15.8 ± 0.4 | 41.4 ± 0.4
C#CCC(Cl)CCS | C#CC/C=C\CS.Cl | 21.0 ± 0.6 | 60.7 ± 0.6